Computed reactions and barriers (gas phase, no zero-point energy; machine-learned potential)

reactant: O=C/[CH:4]=C/[P:3]1CC[CH:2]1[CH3:1]
product: O=C[CH2:4]/C=[P:3]/CC[CH:2]=[CH2:1]
bonds: broken C1–H5, C2–P3; formed C4–H5
reaction energy: 45 ± 3 kJ/mol
barrier: 193 ± 3 kJ/mol

reactant: C[CH:1]1CC[P:2]1/C=C/[CH:3]=O
product: C[CH2:1]CC/[P:2]=C/C=[C:3]=O
bonds: broken C1–P2, C3–H4; formed C1–H4
reaction energy: 13 ± 3 kJ/mol
barrier: 356 ± 3 kJ/mol

reactant: CC1C[CH2:1][P:2]1/C=C/[CH:3]=O
product: CC(C[CH3:1])/[P:2]=C/C=[C:3]=O
bonds: broken C1–P2, C3–H4; formed C1–H4
reaction energy: 11 ± 3 kJ/mol
barrier: 358 ± 3 kJ/mol

reactant: CC1C[CH2:1][P:2]1/C=C/C=[O:3]
product: CC1C[CH2:1][O:3]/C=C/C=[P:2]/1
bonds: broken C1–P2; formed C1–O3
reaction energy: 295 ± 9 kJ/mol
barrier: 365 ± 9 kJ/mol